Loss of ammonia: 12 computed examples (gas phase, electronic energies; products apart; closed-shell steps only; machine-learned potential, ±0.6 kcal/mol)

(barrier, reaction energy; kcal/mol)
NCC/N=C/CS | C=C/N=C/CS.N | 64.7 | +12.5
C=C(F)C(N)/N=C/CNN | C=C(F)/C=N/C=C/NN.N | 67.5 | +10.3
CNC(C)(C)CCN | C=CC(C)(C)NC.N | 67.8 | +14.6
C/C(=C/O)[C@@H](CN)[C@H](C)N | C=CC(CN)/C(C)=C\O.N | 70.4 | +12.9
N[C@@H]1NCC(N)(N)[C@H]1F | N.N=C1CN[C@@H](N)[C@@H]1F | 59.9 | +15.0
COPCCNCN | C=NCCPOC.N | 57.8 | +11.5
CCC/C(CO)=C(\F)CN | C=C(F)/C(=C\O)CCC.N | 60.2 | +7.6
C=CC1CC1(N)N | C=CC1CC1=N.N | 62.2 | +26.4
N[C@@H]1NCC(N)(N)[C@H]1F | N.NC1=CN[C@@H](N)[C@@H]1F | 78.7 | +14.1
C#C/C(=C\O)C(N)CS | C#C/C(C=O)=C/CS.N | 63.9 | +12.6
N[C@@H]1NCC(N)(N)[C@H]1F | N.NC1(N)CN=CC1F | 55.3 | +12.2
CC[C@@H](C)[C@@H](ON)C(N)N | CC[C@@H](C)[C@H](C=N)ON.N | 58.2 | +13.3